Calculated reactions (gas phase, no zero-point energy; closed-shell steps only; machine-learned potential)

**C=CN(C=O)CO**

| product | barrier (kcal/mol) |
|---|---|
| C=C/N=C/O.C=O | 30.6 ± 0.5 |
| C/C=N/C=O.C=O | 46.4 ± 0.5 |
| C=C/N=C\O.C=O | 55.0 ± 0.5 |
| C/C=N\C=O.C=O | 56.0 ± 0.5 |
| C=CNC=O.C=O | 62.0 ± 0.5 |
| C=CN=C.O=CO | 67.9 ± 0.5 |
| C=CN1COC1O | 71.1 ± 0.5 |

**COC1OC=CN1C**

| product | barrier (kcal/mol) |
|---|---|
| COC1OC[C]N1C | 54.6 ± 0.6 |
| CN(C)/C=C\OC=O | 62.7 ± 0.6 |
| COC1=[N+](C)[CH-]CO1 | 65.2 ± 0.6 |

**C=CC1C=C(C)C1**

| product | barrier (kcal/mol) |
|---|---|
| C=C/C=C/C(=C)C | 30.3 ± 0.3 |
| C=C/C=C\C(=C)C | 34.9 ± 0.3 |
| CC1=C[C@H]2CC[C@@H]12 | 71.6 ± 0.4 |

**FCC1NC=C1CCl**

| product | barrier (kcal/mol) |
|---|---|
| N=C/C(=C/CF)CCl | 29.8 ± 0.6 |
| N=C/C(=C\CF)CCl | 32.4 ± 0.6 |
| C=C1C=[NH+]C1CF.[Cl-] | 33.7 ± 0.6 |
| FC1CNC=C1CCl | 70.2 ± 0.6 |

**CCC#CC/N=C\Cl**

| product | barrier (kcal/mol) |
|---|---|
| Cl.[C-]#[N+]CC#CCC | 39.0 ± 0.6 |
| C#N.C=C=C(Cl)CC | 51.5 ± 0.6 |
| CCC1=CC1/N=C\Cl | 72.3 ± 0.6 |
| CCC#CCN[C]Cl | 74.8 ± 0.6 |
| CCC1=C(Cl)CN=C1 | 78.7 ± 0.6 |
| ClC1CCC#CCN1 | 105.4 ± 0.6 |

**O=C1CCCCS1**

| product | barrier (kcal/mol) |
|---|---|
| O=C=CCCCS | 67.7 ± 0.5 |
| O=CCCCC=S | 69.1 ± 0.6 |
| C=CCCC(O)=S | 71.5 ± 0.5 |
| C=CCCC(=O)S | 75.3 ± 0.6 |
| CC1CCC(=O)S1 | 89.9 ± 0.5 |